[4+2] cycloaddition: 10 computed examples (gas phase, no zero-point energy; relative to separate molecules; from a machine-learned potential, ±0.8 kcal/mol)

(barrier, reaction energy; kcal/mol)
C=C/C(C)=C\Cl.FC#C/C=C/S>>C/C(=C/Cl)[C@@H]1CC(F)=C=C[C@H]1S  16  -30
C=C/C(C)=C\Cl.FC#C/C=C/S>>C/C(=C/Cl)[C@@H]1C[C@H](S)C=C=C1F  21  -30
C=C(Cl)C=O.Cl/C=C1/C[SiH2]1>>ClC1=CO[C@@]2(C[SiH2]2)[C@H](Cl)C1  22  -34
C1=COPC=C1.ClCC1=CON1>>ClC[C@@]12NO[C@@H]1[C@H]1C=C[C@@H]2OP1  28  -41
C=C/C(C)=C\Cl.FC#C/C=C/S>>C/C(=C/Cl)[C@@H]1C[C@@H](S)C=C=C1F  29  -29
C=C/C(C)=C\Cl.FC#C/C=C/S>>C=C[C@@]1(C)C(F)=C=C[C@H](S)[C@H]1Cl  29  -24
C/C=C\C#CCl.CNC(F)C=O>>CN[C@@H](F)[C@H]1O[C@H](C)C=C=C1Cl  32  -3
C/C=C\C#CCl.CNC(F)C=O>>CN[C@@H](F)[C@@H]1OC(Cl)=C=C[C@H]1C  34  -10
C=C1C=CC1S.O=C1[C@H]2N[C@@H]12>>S[C@@H]1C2=C[C@H]1O[C@@]1(C2)[C@@H]2N[C@@H]21  34  19
C=C(C#N)CCl.Cc1cc(=S)n(Br)s1>>C[C@@]12N=C=C(CCl)C[C@@H]1C(=S)N(Br)S2  37  24